Lowest calculated barriers found (electronic energies, gas phase; products apart; from a machine-learned potential)

# CC#CC(O)(O)CC(=O)O
  C=C(O)O.CC#CC(=O)O   ΔE = +27.1 ± 0.4 kcal/mol, Ea = 40.8 ± 0.4 kcal/mol
  CC#CC(=O)CC(=O)O.O   ΔE = +9.4 ± 0.4 kcal/mol, Ea = 44.7 ± 0.4 kcal/mol
  CC#C/C(O)=C/C(=O)O.O   ΔE = +5.8 ± 0.4 kcal/mol, Ea = 62.4 ± 0.4 kcal/mol
  C=C(O)C#CC.O=C(O)O   ΔE = +14.8 ± 0.4 kcal/mol, Ea = 67.0 ± 0.4 kcal/mol
  C#CC.O=C(O)C=C(O)O   ΔE = +8.2 ± 0.4 kcal/mol, Ea = 73.9 ± 0.5 kcal/mol
  CC#CC(O)(O)C=C(O)O   ΔE = +23.7 ± 0.4 kcal/mol, Ea = 80.5 ± 0.4 kcal/mol


# CC#CCC(O)(O)CC(=O)O
  CC#CCC(=O)CC(=O)O.O   ΔE = +10.8 ± 0.4 kcal/mol, Ea = 45.5 ± 0.5 kcal/mol
  C=C=CC.O=C(O)CC(=O)O   ΔE = +5.8 ± 0.4 kcal/mol, Ea = 46.9 ± 0.5 kcal/mol
  CC#CCC(=O)O.CC(=O)O   ΔE = +1.1 ± 0.4 kcal/mol, Ea = 73.4 ± 0.4 kcal/mol
  CC#C/C=C(/O)CC(=O)O.O   ΔE = +14.5 ± 0.5 kcal/mol, Ea = 73.9 ± 0.5 kcal/mol
  CC1=C=CC(O)(O)CC(O)O1   ΔE = +34.1 ± 0.5 kcal/mol, Ea = 78.4 ± 0.5 kcal/mol
  CC#CCC(O)(O)C=C=O.O   ΔE = +37.6 ± 0.4 kcal/mol, Ea = 78.6 ± 0.4 kcal/mol
  CC#CCC(C)(O)O.O=C=O   ΔE = -5.9 ± 0.4 kcal/mol, Ea = 79.2 ± 0.4 kcal/mol
  CC#CC.O=C(O)CC(=O)O   ΔE = +1.7 ± 0.4 kcal/mol, Ea = 80.0 ± 0.5 kcal/mol


# CC(O)(O)C1CO1
  CC(=O)C1CO1.O   ΔE = +10.3 ± 0.3 kcal/mol, Ea = 45.7 ± 0.3 kcal/mol
  C[C@@]1(O)O[C@@H]1CO   ΔE = +3.4 ± 0.3 kcal/mol, Ea = 54.4 ± 0.3 kcal/mol
  CC(=O)C(C)(O)O   ΔE = -26.9 ± 0.3 kcal/mol, Ea = 63.1 ± 2.0 kcal/mol
  CC(O)(O)CC=O   ΔE = -22.6 ± 0.3 kcal/mol, Ea = 64.9 ± 2.0 kcal/mol
  C=C(O)C1CO1.O   ΔE = +19.6 ± 0.3 kcal/mol, Ea = 74.4 ± 0.3 kcal/mol
  C/C(O)=C1\CO1.O   ΔE = +31.4 ± 0.3 kcal/mol, Ea = 76.9 ± 0.3 kcal/mol
  OCC1CC1(O)O   ΔE = +2.3 ± 0.3 kcal/mol, Ea = 80.2 ± 0.3 kcal/mol